[2+2] cycloaddition: 5 computed examples (electronic energies, gas phase; relative to separate molecules)

reaction energy, barrier in eV
CC1=C(F)C1F.CC1C=C(F)N1 | C[C@H]1N[C@]2(F)[C@H]1[C@@]1(F)[C@@H](F)[C@]12C | -2.20 ± 0.04 | 1.16 ± 0.04
C=C(F)NN.N=C=NCN | NC/N=C1\CC(F)(NN)N1 | -0.89 ± 0.03 | 1.20 ± 0.03
C=C(C=N)CC.NC(=S)/C=C\Cl | CC[C@]1(C=N)C[C@H](Cl)[C@@H]1C(N)=S | -0.79 ± 0.04 | 1.44 ± 0.09
C1=CNCN=1.ClC(Br)=C1CC1 | Cl[C@]1(Br)[C@H]2NCN=C2C12CC2 | -3.22 ± 0.03 | -0.25 ± 0.03
C1=CNCN=1.ClC(Br)=C1CC1 | Cl[C@]1(Br)[C@@H]2NCN=C2C12CC2 | -3.21 ± 0.03 | -0.24 ± 0.03